Computed reactions, easiest found (gas phase, electronic energies; reactants and products apart)

Start: N=C=C=C1CP(F)C1=S

| product | reaction energy (kcal/mol) | barrier (kcal/mol) | kind |
|---|---|---|---|
| N=C=C1SC2=P3(F)CC123 | 7.1 ± 0.6 | 33.2 ± 2.1 |  |
| FP1CC2=C1SNC#C2 | 29.9 ± 0.6 | 34.5 ± 0.7 | ring closure (ring of 6) |
| F.N=C=C=C1C=PC1=S | 30.7 ± 0.6 | 62.3 ± 0.6 | loss of hydrogen fluoride |
| NC#CC1=CP(F)C1=S | -7.7 ± 0.6 | 62.5 ± 0.6 | [1,5] hydrogen shift |
| N=C=CC1=CP(F)C1=S | -21.2 ± 0.6 | 69.1 ± 0.7 | [1,3] hydrogen shift |
| N#C/C=C1\CP(F)C1=S | -38.0 ± 0.6 | 70.1 ± 0.6 |  |

Start: CCO[C@@H]1PC[C@H]1C

| product | reaction energy (kcal/mol) | barrier (kcal/mol) | kind |
|---|---|---|---|
| CC1C=PC1.CCO | 16.9 ± 0.6 | 55.0 ± 0.6 | loss of ethanol |
| C=CC.CCOC=P | 24.8 ± 0.6 | 68.8 ± 2.1 | retro-[2+2] cycloaddition |
| C/C=C/OCC.C=P | 28.6 ± 0.6 | 72.0 ± 2.1 | retro-[2+2] cycloaddition |
| CC1=CPC1.CCO | 16.1 ± 0.6 | 75.8 ± 0.6 | loss of ethanol |
| CCOP[C@@H]1C[C@H]1C | -5.2 ± 0.6 | 78.4 ± 0.6 |  |

Start: C=C/C=C/OC.N=CCC=O

| product | reaction energy (kcal/mol) | barrier (kcal/mol) | kind |
|---|---|---|---|
| CO[C@@H]1C=CC[C@H](CC=N)O1 | -27.7 ± 0.8 | 19.8 ± 0.8 | [4+2] cycloaddition |
| CO[C@@H]1C=CC[C@@H](CC=N)O1 | -29.5 ± 0.8 | 20.6 ± 0.8 | [4+2] cycloaddition |
| CO[C@@H]1C=CC[C@H](CC=O)N1 | -32.7 ± 0.8 | 22.4 ± 0.8 | [4+2] cycloaddition |
| C=CCC(OC)O/C=C\C=N | -12.1 ± 0.8 | 33.0 ± 0.8 | addition |
| CO/C=C/CCN/C=C/C=O | -24.5 ± 0.8 | 39.5 ± 0.8 | addition |
| C=C=C[C@@H](OC)[C@H](O)CC=N | -0.3 ± 0.8 | 47.4 ± 0.8 | addition |